Isomers by computed energy, kcal/mol (gas phase, no zero-point energy; best shapes found; from a machine-learned potential, ±0.6 kcal/mol)

CCB1CC(C=O)=CO1  0.0
CCC1BOC=C1C=O  12.7
CC[BH-]1C=C(C=O)C=[O+]1  32.3
CCBOC1C=C1C=O  63.1